Ring closure (ring of 4), calculated barrier and reaction energy (gas phase, no zero-point energy; closed-shell steps only; ±0.6 kcal/mol)

barrier, reaction energy in kcal/mol
- C=C(O)C1=C[C@H](C)[C@@H](F)C1 → C[C@@H]1[C@@H](F)CC2=C(O)C[C@@H]21: 50.7, +22.0
- CN1CCC(=C=C(Cl)C=O)S1 → CN1CC/C(=C2\OC=C2Cl)S1: 44.1, +16.3
- C=C/C(=C\C)N=C → C=CC1=NCC1C: 36.5, +0.4
- C=C1C=CSC=C1C → CC1=CSC2C=C1C2: 84.5, +64.2
- CN(C)/C=C(\F)C=O → CN(C)C1OC=C1F: 36.5, +31.0
- C=C(C)/C(=C/Br)OC → COC1=C(C)CC1Br: 36.0, +1.8